Computed activation energies (gas phase, electronic energies; relative to separate molecules; closed-shell steps only)

**NC1=C(N)C(N)O1**

| product | barrier (kcal/mol) | kind |
|---|---|---|
| N/C=C(\N)C(N)=O | 5.0 ± 0.5 | ring opening |

* * *

**CB/C=C(/C)O**

| product | barrier (kcal/mol) | kind |
|---|---|---|
| C#CC.CBO | 39.8 ± 0.4 |  |
| CBCC(C)=O | 44.7 ± 0.4 | [1,3] hydrogen shift |
| C=C=CBC.O | 84.0 ± 0.5 | loss of water |
| C.CBC=C=O | 87.2 ± 0.4 | loss of methane |

* * *

**C=N[C@]1([C@H](C)Br)CCOC1**

| product | barrier (kcal/mol) | kind |
|---|---|---|
| C/N=C1/CCOC1.C=CBr | 58.4 ± 0.7 |  |
| C=C[C@](CO)(N=C)[C@H](C)Br | 84.7 ± 0.7 |  |
| Br[C@H]1CCN[C@@]12CCOC2 | 95.8 ± 0.7 |  |

* * *

**BrC1=CCS1.SCS**

| product | barrier (kcal/mol) | kind |
|---|---|---|
| SCSC1(Br)CCS1 | 38.2 ± 2.1 | addition |